Computed reactions, easiest found (electronic energies, gas phase; products apart; from a machine-learned potential)

reaction, barrier, reaction energy (kcal/mol)
O=C1NCC1B(O)O>>C=CB(O)O.N=C=O  51.9 ± 0.6  13.1 ± 0.6
O=C1NCC1B(O)O>>C=N.O=C=CB(O)O  55.6 ± 0.6  30.5 ± 0.6
O=C1NCC1B(O)O>>OB(O)C1CN=C1O  69.9 ± 0.6  20.5 ± 0.6
O=C1NCC1B(O)O>>NCC(=C=O)B(O)O  77.3 ± 0.6  10.8 ± 0.6
O=C1NCC1B(O)O>>OB(O)C1=C(O)NC1  81.8 ± 0.6  24.6 ± 0.6
CN1CC(C#CF)B(N)S1>>CN(CC=C=CF)SB=N  49.3 ± 0.7  24.3 ± 0.7
CN1CC(C#CF)B(N)S1>>C=NCC(C#CF)B(N)S  60.4 ± 2.1  0.5 ± 0.7
CN1CC(C#CF)B(N)S1>>CN1C/C(=C\[C]F)[B-](N)=[S+]1  67.4 ± 0.7  25.5 ± 2.1
CCCN(CN=O)/C(Cl)=N/C>>CCCN(/C=N\O)/C(Cl)=N/C  27.3 ± 0.8  -15.8 ± 0.8
CCCN(CN=O)/C(Cl)=N/C>>C/C=C\N(CNO)/C(Cl)=N/C  48.7 ± 2.1  -2.9 ± 0.8
CCCN(CN=O)/C(Cl)=N/C>>C=CC.CN/C(Cl)=N\CN=O  61.4 ± 0.8  26.8 ± 0.8
CCCN(CN=O)/C(Cl)=N/C>>CCCN(/C=N/O)/C(Cl)=N/C  62.4 ± 0.8  -19.2 ± 0.8
CCCN(CN=O)/C(Cl)=N/C>>C=NON(C)/C(Cl)=N\CCC  65.3 ± 2.1  29.6 ± 0.8